Calculated barriers for different R in [R]CC(OC(C)=O)SC (loss of acetic acid) (electronic energies, gas phase; products apart; lowest routes found; ±3 kJ/mol)

R = mercapto: CSC(CS)OC(C)=O → CC(=O)O.CS/C=C/S

| R | barrier relative to R = H (kJ/mol) | reaction energy (kJ/mol) |
|---|---|---|
| methylsulfinyl | 5 | 58 |
| chloro | 11 | 68 |
| H | 0 | 63 |
| mercapto | -4 | 57 |
| carbamoyl | 10 | 51 |
(R = H: 189 kJ/mol)